Isomers, calculated energies in kJ/mol (gas phase, no zero-point energy; best shapes found; machine-learned potential, ±3 kJ/mol)

CN[C@H]1CS[C@H]2O[Si@H]2O1  0
CN/C=C/S[C@H]1O[Si@H]1O  33
C/[NH+]=C\CS[C@H]1O[Si@H]1[O-]  122
CNC/C=[S+]/[C@H]1O[Si@H]1[O-]  195

---

CBCC(C)C  0
BCC(C)CC  51
BCCC(C)C  51
BC(C)(C)CC  61

---

C=C=CC(=O)C(F)NN  0
C=C=C/C(O)=C(\F)NN  47
C=C=C[C@]1(O)NN[C@H]1F  62
C=C=C[C@]1(F)O[C@H]1NN  90
C=C=C[C@]1(O)[C@@H](F)N1N  110

---

C=CC1=C[C@H]2N[C@@H]1CO2  0
C/C=C1\C=CN=CCO1  1
CC=C=CC1N=CCO1  51
CC=C=C/C=N/CC=O  55

---

CNN/C(=C/S)CS  0
CNN[C@H]1CS[C@H]1S  7
CNNC(C=S)CS  22
CNNC(C=S)SC  24

---

C=CC1=C(C)CC(O)(Br)C1  0
C/C=C1/CC(O)(Br)C=C1C  2
C=C/C(C)=C(\C)CC(=O)Br  20
C=CC(=C)C(C)CC(=O)Br  21